Easiest reactions found, calculated (gas phase, no zero-point energy; reactants and products apart; closed-shell steps only; from a machine-learned potential)

{
  "reactant": "CC(C)(C)[Cl+]CCCF",
  "reactions_kcal_mol": [
    {
      "product": "CC(C)C[Cl+]CCCF",
      "barrier": 23.1,
      "reaction_energy": 10.9,
      "error": 0.6
    }
  ]
}

---

{
  "reactant": "CCC1=COCC1",
  "reactions_kcal_mol": [
    {
      "product": "CCC1(C=O)CC1",
      "barrier": 57.3,
      "reaction_energy": 2.8,
      "error": 2.0,
      "type": "[1,3] shift of a group"
    },
    {
      "product": "CCC1[C]OCC1",
      "barrier": 64.0,
      "reaction_energy": 39.6,
      "error": 0.3,
      "type": "[1,2] hydrogen shift"
    },
    {
      "product": "C/C=C(\\C=O)CC",
      "barrier": 68.1,
      "reaction_energy": -3.0,
      "error": 0.3
    },
    {
      "product": "CCC1=C[OH+]C[CH-]1",
      "barrier": 83.2,
      "reaction_energy": 75.0,
      "error": 0.3,
      "type": "hydrogen shift"
    }
  ]
}

---

{
  "reactant": "CN=C=CCC(C)N",
  "reactions_kcal_mol": [
    {
      "product": "C/N=C1/CCC(C)N1",
      "barrier": 54.2,
      "reaction_energy": -31.8,
      "error": 0.6
    },
    {
      "product": "C=C/C=N/C.CC=N",
      "barrier": 55.1,
      "reaction_energy": 10.5,
      "error": 0.6
    },
    {
      "product": "C=C/C=N/C.C=CN",
      "barrier": 63.2,
      "reaction_energy": 13.5,
      "error": 0.6
    },
    {
      "product": "C#CNC.C=C(C)N",
      "barrier": 63.4,
      "reaction_energy": 34.1,
      "error": 0.6
    },
    {
      "product": "C=N[C]CCC(C)N",
      "barrier": 68.4,
      "reaction_energy": 21.6,
      "error": 0.6,
      "type": "[1,4] hydrogen shift"
    },
    {
      "product": "C=CCC=C=NC.N",
      "barrier": 74.2,
      "reaction_energy": 18.6,
      "error": 0.6,
      "type": "loss of ammonia"
    },
    {
      "product": "CC=C=NC.CC=N",
      "barrier": 101.8,
      "reaction_energy": 19.3,
      "error": 0.6
    }
  ]
}

---

{
  "reactant": "CC(C)C(C)(N)C#CCC=N",
  "reactions_kcal_mol": [
    {
      "product": "CC(C)C(C)([NH3+])C#C/C=C/[NH-]",
      "barrier": 54.3,
      "reaction_energy": 44.3,
      "error": 0.8,
      "type": "[1,5] hydrogen shift"
    },
    {
      "product": "CC(C)C(C)(N)C#C/C=C/N",
      "barrier": 61.8,
      "reaction_energy": -3.6,
      "error": 0.8,
      "type": "[1,3] hydrogen shift"
    },
    {
      "product": "CC(C)C1(C)N/C1=C/CC=N",
      "barrier": 89.8,
      "reaction_energy": 4.2,
      "error": 0.8
    }
  ]
}

---

{
  "reactant": "OCOCNO",
  "reactions_kcal_mol": [
    {
      "product": "C=O.OCNO",
      "barrier": 49.7,
      "reaction_energy": 12.9,
      "error": 0.4,
      "type": "loss of formaldehyde"
    },
    {
      "product": "C=NO.OCO",
      "barrier": 59.0,
      "reaction_energy": 4.3,
      "error": 0.4
    },
    {
      "product": "N=COCO.O",
      "barrier": 63.0,
      "reaction_energy": -39.0,
      "error": 0.4,
      "type": "loss of water"
    },
    {
      "product": "OCNOCO",
      "barrier": 74.8,
      "reaction_energy": -5.5,
      "error": 0.5
    }
  ]
}

---

{
  "reactant": "CC(/C=C\\Br)=N\\C(C)C",
  "reactions_kcal_mol": [
    {
      "product": "CC1=CC(Br)N1C(C)C",
      "barrier": 49.4,
      "reaction_energy": 11.8,
      "error": 0.6,
      "type": "ring closure (ring of 4)"
    },
    {
      "product": "C.C=C(/C=C\\Br)/N=C/C",
      "barrier": 74.4,
      "reaction_energy": 19.6,
      "error": 0.6,
      "type": "loss of methane"
    },
    {
      "product": "C.CC(C)N=C=C=CBr",
      "barrier": 94.0,
      "reaction_energy": 39.1,
      "error": 2.1,
      "type": "loss of methane"
    }
  ]
}

---

{
  "reactant": "CC1N2CON=C(F)N12",
  "reactions_kcal_mol": [
    {
      "product": "CC1=NCONC(F)=N1",
      "barrier": 30.7,
      "reaction_energy": -40.5,
      "error": 2.1
    },
    {
      "product": "C=NC(C)/N=C(/F)N=O",
      "barrier": 33.0,
      "reaction_energy": -6.3,
      "error": 2.1
    },
    {
      "product": "CC1N=CONC(F)=N1",
      "barrier": 37.6,
      "reaction_energy": -33.9,
      "error": 0.6
    },
    {
      "product": "C=CN1CONC(F)=N1",
      "barrier": 39.8,
      "reaction_energy": -6.8,
      "error": 0.6
    }
  ]
}

---

{
  "reactant": "COC(=O)C1=CS1",
  "reactions_kcal_mol": [
    {
      "product": "COC(=O)C=C=S",
      "barrier": 32.7,
      "reaction_energy": -35.2,
      "error": 2.1
    },
    {
      "product": "O=C1OCC1C=S",
      "barrier": 37.4,
      "reaction_energy": -33.0,
      "error": 0.5
    },
    {
      "product": "COC1=[O+]C=C1[S-]",
      "barrier": 38.6,
      "reaction_energy": 33.2,
      "error": 0.6,
      "type": "[1,4] shift of a group"
    },
    {
      "product": "C=O.O=C=C1CS1",
      "barrier": 51.5,
      "reaction_energy": 15.2,
      "error": 0.6,
      "type": "loss of formaldehyde"
    }
  ]
}

---

{
  "reactant": "CON=C=C(Cl)C1=CC1",
  "reactions_kcal_mol": [
    {
      "product": "COC(Cl)(C#N)C1=CC1",
      "barrier": 16.9,
      "reaction_energy": -52.1,
      "error": 2.1,
      "type": "[1,3] shift of a group"
    },
    {
      "product": "CON[C]C(Cl)=C1C=C1",
      "barrier": 59.5,
      "reaction_energy": 20.7,
      "error": 0.6,
      "type": "[1,6] hydrogen shift"
    },
    {
      "product": "CO/N=C/C(Cl)=C1C=C1",
      "barrier": 80.4,
      "reaction_energy": -15.1,
      "error": 0.6,
      "type": "[1,5] hydrogen shift"
    }
  ]
}

---

{
  "reactant": "C1OCC23N=[PH]2C13",
  "reactions_kcal_mol": [
    {
      "product": "P=NC1=CCOC1",
      "barrier": 19.7,
      "reaction_energy": -2.9,
      "error": 0.5
    },
    {
      "product": "N#CCOCC=P",
      "barrier": 45.5,
      "reaction_energy": -0.8,
      "error": 0.5
    }
  ]
}

---

{
  "reactant": "C=COC1(O)CC1",
  "reactions_kcal_mol": [
    {
      "product": "CC=O.O=C1CC1",
      "barrier": 39.2,
      "reaction_energy": 12.4,
      "error": 0.3,
      "type": "loss of acetaldehyde"
    },
    {
      "product": "C=CO.O=C1CC1",
      "barrier": 54.0,
      "reaction_energy": 21.7,
      "error": 0.3
    },
    {
      "product": "C=COC(=O)CC",
      "barrier": 56.6,
      "reaction_energy": -36.5,
      "error": 0.3
    },
    {
      "product": "C=C(O)CCC=O",
      "barrier": 61.0,
      "reaction_energy": -27.2,
      "error": 0.3
    },
    {
      "product": "CC=O.OC1=CC1",
      "barrier": 63.0,
      "reaction_energy": 34.8,
      "error": 0.3,
      "type": "loss of acetaldehyde"
    }
  ]
}

---

{
  "reactant": "NC(O)C(O)=S.NC=C=CP",
  "reactions_kcal_mol": [
    {
      "product": "N/C=C(\\CP)SC(=O)C(N)O",
      "barrier": 20.2,
      "reaction_energy": -41.1,
      "error": 0.8,
      "type": "addition"
    }
  ]
}